Calculated reactions, lowest barriers found (gas phase, no zero-point energy; products apart; from a machine-learned potential)

reaction, reaction energy, barrier (kJ/mol)
COCC[SiH2][N+](=O)[O-]>>COCC[SiH2]ON=O,-64 ± 2,51 ± 2
COCC[SiH2][N+](=O)[O-]>>COCC=[SiH2].O=NO,238 ± 2,213 ± 2
COCC[SiH2][N+](=O)[O-]>>COC1C[SiH2]N(O)O1,35 ± 2,234 ± 9
CC#CC[SiH3]>>C=C=C(C)[SiH3],3 ± 1,199 ± 2
CC#CC[SiH3]>>C/C=C1\C[SiH2]1,29 ± 2,241 ± 1
CC#CC[SiH3]>>CC1=CC1[SiH3],97 ± 1,317 ± 1
CC#CC[SiH3]>>C=C=C=C.[SiH4],182 ± 2,346 ± 2
CC#CC[SiH3]>>C=C=C=C[SiH3].[H][H],192 ± 2,369 ± 2